Calculated start, saddle point and product (electronic energies, gas phase; from a machine-learned potential, ±0.5 kcal/mol)

C=CCC/C(O)=C/OC → C=CCC(OC)C(=C)O ([3,3] sigmatropic shift)

Start (Å)
C 1.026 0.229 -1.219
C 1.098 -0.225 0.033
O 1.609 0.544 1.037
C 0.656 -1.574 0.475
O 1.536 1.474 -1.509
C 0.685 2.231 -2.352
C -0.458 -1.506 1.531
C -1.722 -0.921 0.986
C -2.264 0.221 1.403
H 0.626 -0.353 -2.038
H 1.870 1.382 0.638
H 0.315 -2.131 -0.399
H 1.511 -2.109 0.892
H 1.210 3.150 -2.595
H 0.471 1.683 -3.273
H -0.254 2.462 -1.848
H -0.111 -0.916 2.379
H -0.646 -2.520 1.891
H -2.202 -1.476 0.185
H -3.178 0.604 0.973
H -1.801 0.800 2.192

Saddle point (Å), 35.2 kcal/mol above the start
C 0.239 0.338 -0.674
C 1.268 -0.394 0.043
O 2.028 0.335 0.906
C 1.002 -1.736 0.405
O 0.645 1.669 -0.867
C -0.150 2.390 -1.784
C -0.408 -1.660 1.499
C -1.439 -0.999 0.784
C -1.126 0.334 0.331
H -0.061 -0.134 -1.609
H 1.979 1.254 0.614
H 0.663 -2.366 -0.407
H 1.784 -2.204 0.994
H 0.322 3.358 -1.918
H -0.194 1.874 -2.746
H -1.165 2.537 -1.410
H 0.043 -1.089 2.309
H -0.599 -2.688 1.790
H -2.160 -1.587 0.228
H -1.923 0.815 -0.231
H -0.772 0.998 1.122

Product (Å), +1.9 kcal/mol from the start
C 0.225 0.292 -0.536
C 1.490 -0.342 -0.030
O 2.285 0.493 0.697
C 1.799 -1.626 -0.192
O 0.596 1.595 -0.977
C -0.281 2.144 -1.935
C -1.385 -1.533 2.070
C -1.458 -0.941 0.881
C -0.845 0.384 0.559
H -0.152 -0.292 -1.382
H 2.075 1.392 0.419
H 1.133 -2.275 -0.737
H 2.702 -2.034 0.236
H 0.127 3.108 -2.225
H -0.343 1.500 -2.816
H -1.285 2.293 -1.532
H -0.859 -1.070 2.894
H -1.846 -2.493 2.250
H -1.986 -1.439 0.073
H -1.623 1.069 0.212
H -0.394 0.822 1.450

Bond lengths, start to saddle to product (Å; atoms in order): C4-C7 1.54, 1.79, 3.91; C1-C9 4.21, 1.70, 1.53


CN[C@H]1SCO[C@@H](N)[C@@H]1C → C/N=C/[C@@H](C)[C@H](N)OCS

Start (Å)
C 0.061 -3.165 -0.750
N -0.610 -1.965 -0.268
C 0.236 -0.806 -0.220
S 0.909 -0.390 -1.901
C 1.164 1.388 -1.603
O 1.560 1.625 -0.284
C 0.471 1.555 0.648
N -0.269 2.779 0.766
C -0.496 0.400 0.363
C -1.227 0.042 1.654
H 0.902 -3.385 -0.094
H 0.442 -3.076 -1.773
H -0.632 -4.002 -0.709
H -1.413 -1.765 -0.853
H 1.095 -1.047 0.410
H 1.967 1.711 -2.260
H 0.255 1.942 -1.854
H 0.974 1.373 1.598
H -0.780 2.985 -0.082
H 0.354 3.551 0.955
H -1.227 0.739 -0.381
H -2.054 -0.636 1.465
H -0.547 -0.456 2.345
H -1.603 0.948 2.124

Saddle point (Å), 40.6 kcal/mol above the start
C 0.424 -3.118 -0.799
N -0.342 -1.976 -0.339
C 0.154 -1.001 0.328
S 0.206 -0.004 -2.568
C 0.995 1.419 -1.800
O 1.393 1.281 -0.411
C 0.393 1.426 0.570
N -0.365 2.647 0.564
C -0.598 0.249 0.575
C -1.330 0.148 1.918
H 1.246 -3.300 -0.114
H 0.808 -2.848 -1.786
H -0.218 -3.991 -0.857
H -1.135 -1.717 -0.921
H 1.124 -1.156 0.789
H 1.936 1.627 -2.300
H 0.367 2.309 -1.891
H 0.953 1.394 1.509
H -0.901 2.734 -0.290
H 0.260 3.441 0.615
H -1.304 0.376 -0.248
H -2.070 -0.651 1.906
H -0.632 -0.040 2.735
H -1.830 1.094 2.108

Product (Å), +11.2 kcal/mol from the start
C 1.008 -3.084 -0.504
N 0.079 -1.971 -0.447
C 0.221 -1.149 0.507
S -0.754 0.715 -2.640
C 0.702 1.546 -1.913
O 1.074 1.166 -0.624
C 0.131 1.332 0.459
N -0.753 2.446 0.365
C -0.670 0.041 0.684
C -1.276 0.040 2.086
H 1.698 -3.111 0.346
H 1.585 -3.017 -1.425
H 0.447 -4.017 -0.538
H -0.410 -0.529 -2.268
H 1.013 -1.282 1.258
H 1.572 1.344 -2.529
H 0.460 2.610 -1.981
H 0.788 1.489 1.316
H -1.397 2.351 -0.408
H -0.263 3.326 0.299
H -1.458 -0.018 -0.066
H -1.879 -0.853 2.242
H -0.491 0.054 2.845
H -1.900 0.918 2.228

Changing bonds at start, saddle and product (Å; atoms numbered as listed): N2-H14 1.01, 1.02, 2.37; C3-S4 1.86, 3.06, 3.79; S4-H14 2.89, 2.73, 1.34